Easiest reactions found, calculated (gas phase, no zero-point energy; relative to the pair in contact; products in contact)

product, reaction energy, barrier (kJ/mol)

Reactions of C[O-].S=C=NCc1ccc(Cl)cc1
CO.S=C=NCc1[c-]cc(Cl)cc1	25 ± 4	29 ± 4  (hydrogen transfer between molecules)
COCc1ccc(Cl)cc1.N#C[S-]	-166 ± 4	64 ± 4  (substitution at carbon)

* * *

Reactions of O=[N+]([O-])c1ccc(CN=C=S)cc1.[F-]
F.[O-]N([O-])c1ccc(/C=N\C#[S+])cc1	-32 ± 4	4 ± 4  (hydrogen transfer between molecules)

* * *

Reactions of CC(=O)CN=C=S.[Cl-]
CC(=O)CCl.N#C[S-]	12 ± 2	93 ± 2  (substitution at carbon)

* * *

Reactions of Nc1ccc(CN=C=S)cc1.[OH-]
Nc1ccc(/C=N\[C-]=S)cc1.O	-48 ± 4	7 ± 4  (hydrogen transfer between molecules)
Nc1ccc(C/N=C(\O)[S-])cc1	-127 ± 4	19 ± 4  (addition)
N#C[S-].Nc1ccc(CO)cc1	-175 ± 4	74 ± 4  (substitution at carbon)

* * *

Reactions of C=C[O-].FC(F)CN=C=S
C=CO.FC(F)/C=N/[C-]=S	40 ± 3	45 ± 3  (hydrogen transfer between molecules)
C=COCC(F)F.N#C[S-]	-79 ± 3	94 ± 3  (substitution at carbon)
C=COC(F)CN=C=S.[F-]	30 ± 3	146 ± 3  (substitution at carbon)

* * *

Reactions of C=[O+]C.O=C(O)CN=C=S
C=O.COC(=[OH+])CN=C=S	-18 ± 3	57 ± 3  (substitution at carbon)
C=O.C[OH+]C(=O)CN=C=S	66 ± 3	115 ± 3  (substitution at carbon)

* * *

Reactions of S=C=NCC1CC1.[BH4-]
B.[S-]/C=N/CC1CC1	40 ± 2	55 ± 2  (hydrogen transfer between molecules)
B.CC1CC1.N#C[S-]	-42 ± 2	119 ± 2
B.C=CCC.N#C[S-]	-68 ± 2	190 ± 2
B.CC1CN=C([S-])C1	-57 ± 2	194 ± 3
B.[CH2-]C(C)CN=C=S	180 ± 3	200 ± 3
B.N=C=S.[CH2-]C1CC1	264 ± 9	324 ± 9

* * *

Reactions of C=C[O-].FC(F)(F)OCN=C=S
C=CO/C([S-])=N\COC(F)(F)F	-76 ± 4	8 ± 4  (addition)
C=COCN=C=S.[O-]C(F)(F)F	-113 ± 4	58 ± 4  (substitution at carbon)
O=CCCN=C=S.[O-]C(F)(F)F	-205 ± 4	71 ± 4  (substitution at carbon)
C=COCOC(F)(F)F.N#C[S-]	-118 ± 4	90 ± 4  (substitution at carbon)
C=COC(F)(F)F.C=O.N#C[S-]	-47 ± 4	285 ± 4  (loss of formaldehyde)